[1,3] shift of a group, calculated (electronic energies, gas phase; closed-shell steps only; machine-learned potential)

(barrier; kJ/mol)
- COC#CC(C)F → CC=C=C(F)OC: 220 ± 2
- COC#CC(C)F → CC(=C=O)C(C)F: 267 ± 2
- FC(=C=S)[C@H]1O[C@H]1Cl → FC1=COC(Cl)C1=S: 178 ± 2
- CC1=C2COC1NO2 → C=C1ON[C@H]2O[C@@]12C: 47 ± 2
- C=C1NCNC(C)O1 → CC1CC(=O)NCN1: 161 ± 2
- C/C=C(C)/C=C/OCC → C/C=C(\C)C(C=O)CC: 260 ± 9
- FC#CC(F)S → FC=C=C(F)S: 189 ± 2